Calculated reactions, lowest barriers found (electronic energies, gas phase; relative to the pair in contact; products in contact; ±0.4 kcal/mol)

# C=CN(C)C.[O-]O
  [CH2-]C(OO)N(C)C   barrier 8.9 kcal/mol, ΔE 5.9 kcal/mol  (addition)

* * *

# C=C=O.[Br-]
  C#CO.[Br-]   barrier 42.9 kcal/mol, ΔE 19.1 kcal/mol  (hydrogen shift, carried by another molecule)
  [O-]/C=C/Br   barrier 69.4 kcal/mol, ΔE 28.9 kcal/mol  (addition)